Computed reactions, easiest found (gas phase, no zero-point energy; reactants and products apart; closed-shell steps only; from a machine-learned potential)

Reactions of NC(NO)C(=O)Cl
* Cl.N=CNO.[C-]#[O+], Ea = 1.36 ± 0.02 eV, ΔE = 0.72 ± 0.02 eV
* N[C@@H]1NO[C@]1(O)Cl, Ea = 2.39 ± 0.02 eV, ΔE = 0.62 ± 0.02 eV
* N=C(N)C(=O)Cl.O, Ea = 2.45 ± 0.02 eV, ΔE = -1.54 ± 0.02 eV

---

Reactions of O=C=C=C1NCC1=O
* O=C=CC1=NCC1=O, Ea = 2.31 ± 0.02 eV, ΔE = -0.46 ± 0.02 eV

---

Reactions of CC1=C(O)[SiH2]C1=C=N
* C/C(=C\O)C(=[SiH-])C#[NH+], Ea = 2.67 ± 0.02 eV, ΔE = 0.99 ± 0.03 eV
* C=C=C(O)[SiH2]C#CN, Ea = 2.73 ± 0.03 eV, ΔE = 1.06 ± 0.02 eV
* CC(=C=O)C([SiH3])=C=N, Ea = 3.06 ± 0.02 eV, ΔE = 0.09 ± 0.03 eV
* CC1=C(O)[SiH]=C1C=N, Ea = 3.10 ± 0.03 eV, ΔE = 1.38 ± 0.02 eV
* CC1=C(C#N)[SiH2]C1O, Ea = 3.13 ± 0.02 eV, ΔE = -0.77 ± 0.02 eV
* C=C=C(O)[SiH2]C=C=N, Ea = 3.29 ± 0.09 eV, ΔE = 0.66 ± 0.02 eV
* CC1=C(C=N)[SiH2]C1=O, Ea = 3.88 ± 0.03 eV, ΔE = -0.58 ± 0.02 eV

---

Reactions of C=C(C#N)CO.C[Si](C)(C)C=O
* C[Si](C)(C)C(O)C/C(C#N)=C/O, Ea = 1.06 ± 0.04 eV, ΔE = -1.14 ± 0.04 eV
* C[Si](C)(C)C1N=C=C(CO)CO1, Ea = 1.36 ± 0.04 eV, ΔE = 1.15 ± 0.04 eV
* C[Si](C)(C=O)CCC(C#N)CO, Ea = 3.77 ± 0.04 eV, ΔE = -0.99 ± 0.04 eV